Calculated reaction energies (electronic energies, gas phase; reactants and products apart)

Start: CC(=S)CCl

| product | reaction energy (kJ/mol) |
|---|---|
| CC1(Cl)CS1 | 4 ± 1 |
| C/C(S)=C\Cl | 8 ± 1 |
| C=C(C)SCl | 20 ± 2 |
| C=C1CS1.Cl | 111 ± 1 |
| C=C(S)CCl | 13 ± 1 |

Start: C=C(C=O)/C=C/CF

| product | reaction energy (kJ/mol) |
|---|---|
| O=CC1=CC(CF)C1 | 41 ± 2 |
| C/C(C=O)=C\C=C\F | -21 ± 2 |
| O/C=C1/C/C1=C/CF | 140 ± 2 |
| C=C=CC(=C)C=O.F | 102 ± 2 |
| C=C/C=C(/C=O)CF | -3 ± 2 |

Start: C#CCCC(=S)CCO

| product | reaction energy (kJ/mol) |
|---|---|
| C#CCCC1(S)CCO1 | 45 ± 3 |
| OCCC1CC=C=CS1 | 27 ± 3 |
| C#CCCC(=S)C=C.O | 46 ± 3 |
| C#CCC/C(S)=C/CO | 17 ± 3 |
| OCCC1=CCC=CS1 | -135 ± 3 |
| C#CCCC1CCOS1 | 17 ± 3 |

Start: CC1(N)C=NC1.N=C/C(O)=C\S

| product | reaction energy (kJ/mol) |
|---|---|
| C[C@]1(N)CN2[C@@H](S)C(O)=CN[C@@H]21 | -101 ± 4 |